Loss of hydrogen cyanide, calculated reaction energy (gas phase, no zero-point energy; products apart; closed-shell steps only; from a machine-learned potential, ±0.6 kcal/mol)

reaction energy in kcal/mol
C=NN(C)BOC | C#N.CNBOC | -13.2
C=NN(C)[C@](C)(F)[C@@H](C)SC | C#N.CN[C@](C)(F)[C@@H](C)SC | -16.8
CCC(Cl)(Br)C=N | C#N.CCC(Cl)Br | 9.0
C=NC(N=O)PC(C)(C)N | C#N.CC(C)(N)P/C=N/O | -14.6
COC(CC=N)SC | C#N.COC(C)SC | 7.5
CC/C(C)=C(\Br)C(S)C#N | C#N.C=C(CC)/C(Br)=C/S | 21.8